Easiest reactions found, calculated (gas phase, electronic energies; reactants and products apart; ±0.02 eV)

reaction, barrier, reaction energy (eV)
C=C=CCc1ccccc1.CS>>C=C(CCc1ccccc1)SC  2.34  -1.57
C=C=CCc1ccccc1.CS>>C=C=CCC1=CC=CC(SC)C1  2.39  0.39
C=C=CCCl.CO>>C=C=CCOC.Cl  1.85  0.08
C=C=CCCl.CO>>C=C(CCCl)OC  1.93  -1.54
C=C=CCCl.CO>>C=CC(CCl)OC  2.17  -1.22
C=C=CCCl.CO>>COC/C=C/CCl  2.17  -1.17
C=C=C[N+](=O)[O-].CO>>C=C(/C=[N+](/[O-])O)CO  2.03  -1.29
C=C=C[N+](=O)[O-].CO>>C=C=COC.O=NO  2.26  -0.10